Isomers by computed energy, eV (gas phase, no zero-point energy; best shapes found)

| isomer | energy |
|---|---|
| CBC(C)=C=C(F)OC | 0.00 |
| C=[BH-]/C(C)=C/C(F)=[O+]/C | 0.49 ± 0.03 |
| C=[O+]/C(F)=C/C(C)=[BH-]\C | 0.94 ± 0.09 |

| isomer | energy |
|---|---|
| ClC1=C(Cl)CC(Br)=C1 | 0.00 |
| ClC1=CC(Br)C=C1Cl | 0.06 ± 0.02 |
| ClC1=CC(Br)=CC1Cl | 0.15 ± 0.02 |

| isomer | energy |
|---|---|
| CN[C@]1(C)S[C@@H]1F | 0.00 |
| CNC(C)C(F)=S | 0.02 ± 0.02 |
| C=C(NC)C(F)S | 0.09 ± 0.02 |
| CN/C(C)=C(\F)S | 0.12 ± 0.02 |
| C/[NH+]=C(\C)C(F)[S-] | 0.49 ± 0.02 |

| isomer | energy |
|---|---|
| CN1C=NC(O)C1 | 0.00 |
| CN(C=N)CC=O | 0.29 ± 0.02 |
| CN1CN(C=O)C1 | 0.87 ± 0.02 |
| CN1CC=[N+]([O-])C1 | 2.09 ± 0.02 |
| CN1CC2ON2C1 | 2.32 ± 0.02 |

| isomer | energy |
|---|---|
| CN[C@]1(C)SC[C@H]1C | 0.00 |
| C=CC(C)(NC)SC | 0.44 ± 0.02 |
| C=[C-]C(C)([NH2+]C)SC | 3.24 ± 0.02 |

| isomer | energy |
|---|---|
| F/C(C#P)=C\Cl | 0.00 |
| FC1=CP=C1Cl | 1.06 ± 0.02 |
| F[C@H]1C2=P[C@@]21Cl | 1.89 ± 0.02 |
| FC1=C=[PH]=C1Cl | 2.35 ± 0.02 |
| FC1(Cl)C2=[PH]=C21 | 2.84 ± 0.02 |